Isomers, calculated energies in kJ/mol (gas phase, electronic energies; best shapes found; from a machine-learned potential)

[S-]C1[NH+]=NCCO1 < C1CN2NC(O1)S2 < [S-]N1CCOC=[NH+]1
0, 7 ± 2, 14 ± 2

N#CC1(C=N)CC1 < CCC(=C=N)C#N < N=C=C1[C]NCC1 < N#CC1=[C-][NH2+]CC1
0, 1 ± 2, 146 ± 2, 151 ± 2

CC1CCC(=O)COC1 < COCC1(C)CCC1=O < CO/C=C(\C)CCC=O < COCC(C)CC=C=O < COC[C@]1(C)C[C@@H]1C=O < COCC1(C)CC=C1O
0, 82 ± 2, 91 ± 2, 99 ± 2, 109 ± 2, 150 ± 2

CP1N[C@H]2C[C@@H]1OCN2 < CP(N)C1C=CNCO1 < C=N/C=C\C(O)P(C)N
0, 32 ± 3, 64 ± 3

C=C1CNC(CCF)N1CO < C=CN(CO)C(CCF)N=C < C=C1[CH-]NC(CCF)[NH+]1CO
0, 76 ± 3, 233 ± 3

N=C(C(Cl)Cl)C(N)ON < N=CC(N)(ON)C(Cl)Cl < NO[C@]1(C(Cl)Cl)N[C@H]1N < NO[C@]1([C-](Cl)Cl)[NH2+][C@H]1N
0, 5 ± 3, 71 ± 3, 276 ± 3